Isomers by computed energy, kcal/mol (gas phase, electronic energies; best shapes found; ±0.7 kcal/mol)

| isomer | energy |
|---|---|
| CC1(C)CC(=O)NC1(C)N | 0.0 |
| CC(=N)C(C)(C)CC(N)=O | 8.3 |
| CC(C)(C)C(C)(N)N=C=O | 14.6 |
| CC(=N)C(C)(C)CC(=N)O | 19.2 |
| CC1(C)C=C(O)NC1(C)N | 27.0 |
| CC(N)(N)C(C)(C)C=C=O | 38.0 |
| CC1(C)CC([O-])=NC1(C)[NH3+] | 42.8 |

---

| isomer | energy |
|---|---|
| C[C@@H]1C=CCC(C[C@@H](C)N)=N1 | 0.0 |
| CC1=N[C@@]2(C[C@@H](C)N)C[C@H]2C1 | 4.4 |
| C[C@@H]1[C@@H]2C=C[C@@H](C[C@@H](C)N)N12 | 23.0 |

---

| isomer | energy |
|---|---|
| COC(=O)C(C)CBr | 0.0 |
| CCC(Br)C(=O)OC | 1.8 |
| CCC(OC)C(=O)Br | 15.8 |
| CC/C(Br)=C(/O)OC | 26.9 |
| CC/C(Br)=C(\O)OC | 30.5 |

---

| isomer | energy |
|---|---|
| NC(=O)[C@@H]1CO[C@H](OO)C1 | 0.0 |
| N=C(O)[C@@H]1CO[C@H](OO)C1 | 12.8 |
| NC(=O)C(CO)C/C=[O+]\[O-] | 36.0 |

---

| isomer | energy |
|---|---|
| CCSC12CP1C2 | 0.0 |
| C=PC(=C)SCC | 1.2 |
| CCSC1C=PC1 | 1.7 |
| CCSCC1=PC1 | 11.3 |
| CCSC1(C)C=P1 | 12.2 |

---

| isomer | energy |
|---|---|
| C=C(C#N)C(C)SC | 0.0 |
| CS[C@@]1(C)C[C@@H]1C#N | 5.0 |
| C=C(CC=C=N)SC | 26.7 |